Calculated reactions, lowest barriers found (gas phase, electronic energies; reactants and products apart; from a machine-learned potential, ±0.7 kcal/mol)

Reactant: C=CC(N)=S.O=COCBr
Product: C=CC(=N)SC(O)OCBr
Reaction energy: 9.8 kcal/mol
Barrier: 17.5 kcal/mol

Reactant: C=CC(N)=S.O=COCBr
Product: NC1=CCC(OCBr)OS1
Reaction energy: 8.6 kcal/mol
Barrier: 40.5 kcal/mol

Reactant: C=CC(N)=S.O=COCBr
Product: C=CC(N)(S)C(=O)OCBr
Reaction energy: -5.5 kcal/mol
Barrier: 63.9 kcal/mol

* * *

Reactant: CC(=O)/C(=C\O)C(=O)O
Product: C/C(O)=C(/C=O)C(=O)O
Reaction energy: 1.5 kcal/mol
Barrier: 3.7 kcal/mol

Reactant: CC(=O)/C(=C\O)C(=O)O
Product: C.O=C=C(C=O)C(=O)O
Reaction energy: 24.6 kcal/mol
Barrier: 64.7 kcal/mol

Reactant: CC(=O)/C(=C\O)C(=O)O
Product: CC(=O)/C=C\O.O=C=O
Reaction energy: -2.1 kcal/mol
Barrier: 64.7 kcal/mol

* * *

Reactant: C=C(C)[C@]1(C)OC[C@H](S)O1
Product: C=C(C)C(C)(O)OCC=S
Reaction energy: 11.8 kcal/mol
Barrier: 41.2 kcal/mol

Reactant: C=C(C)[C@]1(C)OC[C@H](S)O1
Product: C=C(C)[C@@]1(C)O[C@H]2S[C@H]2O1.[H][H]
Reaction energy: 34.4 kcal/mol
Barrier: 76.0 kcal/mol

Reactant: C=C(C)[C@]1(C)OC[C@H](S)O1
Product: C=C(C)C(C)(OC)OC=S
Reaction energy: 11.2 kcal/mol
Barrier: 80.5 kcal/mol